Computed reactions, easiest found (electronic energies, gas phase; products apart; ±3 kJ/mol)

C=CCSN(C=O)CCl

| product | barrier (kJ/mol) | reaction energy (kJ/mol) |
|---|---|---|
| C=CCSN=C.O=CCl | 178 | 121 |
| C=CC=S.O/C=N/CCl | 188 | 89 |
| C=CC=S.O=CNCCl | 289 | 41 |
| ClCN1COCC=CS1 | 323 | 63 |